Isomers by computed energy, eV (gas phase, electronic energies; best shapes found)

| isomer | energy |
|---|---|
| CCC1(C)NC12CCCC2 | 0.00 |
| C=CC(N)(CC)/C(C)=C\C | 0.54 ± 0.03 |
| C=C[C@]1(CC)N[C@]1(C)CC | 0.68 ± 0.03 |

| isomer | energy |
|---|---|
| C=C/C(C)=N/CC | 0.00 |
| CCN1CC=C1C | 0.72 ± 0.02 |
| CC[N+]1=CC[C-]1C | 2.08 ± 0.02 |
| [CH2-]C1=CC[NH+]1CC | 2.69 ± 0.02 |

| isomer | energy |
|---|---|
| C=C/C=C/CCC=O | 0.00 |
| C=CCC1CCC1=O | 0.07 ± 0.01 |
| C=CCCCC=C=O | 0.21 ± 0.01 |
| C1=C2OCCCC2C1 | 0.43 ± 0.01 |
| C[C@H]1C[C@H]2CC=C2O1 | 0.80 ± 0.01 |
| C=CCOC1=CCC1 | 1.12 ± 0.01 |

| isomer | energy |
|---|---|
| O=C(Br)C1CC1 | 0.00 |
| O=C1CC(Br)C1 | 0.21 ± 0.02 |
| O=C1CCC1Br | 0.24 ± 0.02 |
| O=CC1(Br)CC1 | 0.53 ± 0.02 |
| O=C[C@H]1C[C@H]1Br | 0.63 ± 0.02 |
| OC1=C(Br)CC1 | 0.72 ± 0.02 |
| OC1=CCC1Br | 0.76 ± 0.02 |